Addition, calculated (gas phase, no zero-point energy; relative to separate molecules; closed-shell steps only; machine-learned potential)

barrier, reaction energy in kcal/mol
C=C1COC1C.O=CPF | C[C@H]1OC[C@H]1CO/C=P/F | 27 ± 1 | -17 ± 1
FC1C=NCC1.N#CC(N)=S | NC(=S)/C=N/N1C=C(F)CC1 | 51 ± 1 | +8 ± 1
N/C=C1/OC1=O.NC(=O)CCl | N=C(CCl)O[C@H](N)[C@@H]1OC1=O | 24 ± 1 | -16 ± 1
NOC(=O)NS.O=c1oc(=O)c(=O)os1 | NOC(=O)NSOC1=C(O)OC(=O)SO1 | 29 ± 2 | +15 ± 1
C=CCN(O)S.Nc1on(F)osc1N | C[C@H](CN(O)S)[C@@]1(N)ON(F)OSC1=N | 39 ± 1 | -26 ± 1
CCN(S)C#N.CCc1csoso1 | CCN(S)C(=N)C(C)c1csoso1 | 83 ± 1 | -20 ± 1
C#CC/C=C/S.C/N=C(\C)ON | C#CCC[C@H](S)[C@@](C)(N=C)ON | 49 ± 1 | -14 ± 1
C=CSCCS.NC/C(O)=C\S | N/C=C(\O)C(S)CCSCCS | 33 ± 1 | -27 ± 1
N=C1CC=NC1.O=CBr | N=C1C=N[C@H]([C@@H](O)Br)C1 | 38 ± 1 | -16 ± 1
C=CC(=N)CO.N=C=NCC=N | N=C/C=N/C(=N)CCC(=N)CO | 36 ± 1 | -25 ± 1